Calculated reactions, lowest barriers found (gas phase, electronic energies; products apart, ions in contact; closed-shell steps only; from a machine-learned potential)

reaction, barrier, reaction energy (kJ/mol)
OOOCOOS>>O=[SH+].[O-]COOO  32 ± 9  24 ± 9
OOOCOOS>>O=COOS.OO  119 ± 9  -220 ± 2
C=C1ONC(N)(OC)N1O>>C=C1ON=C(N)N1O.CO  196 ± 3  27 ± 3
C=C1ONC(N)(OC)N1O>>CO[C@@]1(N)NO[C@@]2(O)CN21  199 ± 9  -103 ± 3
C=C1ONC(N)(OC)N1O>>CO/C(N)=N\O/C(C)=N/O  204 ± 3  -40 ± 3
C=C1ONC(N)(OC)N1O>>C=C1ONC(=N)N1O.CO  217 ± 3  64 ± 3
O=C(CC1=CC1)N=S>>[O-]C1=N[S+]2C3CC32C1  14 ± 9  -100 ± 9
C[C@@H]1C(=S)C(=C=O)C[C@@H]1C>>CC1=C(S)C(=C=O)CC1C  243 ± 3  31 ± 3
C[C@@H]1C(=S)C(=C=O)C[C@@H]1C>>C[C@H]1[C@@H](C)C=C2C(=O)S[C@@H]21  363 ± 4  19 ± 3
C=C1N=C(C)C1(F)F>>C#CC(F)(F)C(C)=N  295 ± 9  42 ± 2
C=C1N=C(C)C1(F)F>>C=C1N2CC2C1(F)F  297 ± 9  80 ± 2
C=C1N=C(C)C1(F)F>>C=C1NC(=C)C1(F)F  337 ± 2  18 ± 2
C=C1N=C(C)C1(F)F>>CC1=C(F)C(CF)=N1  384 ± 2  167 ± 2
CC(=O)c1c[nH]cn1>>CC(=O)C1=NC=NC1  224 ± 2  81 ± 2
CC(=O)c1c[nH]cn1>>CC(=O)C1=NCN=C1  225 ± 2  81 ± 2
CC1N/C1=C\CN>>C/C=C(N)\C=C/N  219 ± 9  -132 ± 2
CC1N/C1=C\CN>>CCN=C=CCN  233 ± 2  -51 ± 2
CC1N/C1=C\CN>>CC1N=C1/C=C/N.[H][H]  245 ± 2  78 ± 2
CC1N/C1=C\CN>>C[C@@H]1[C@@H]2[C@H](CN)N21  287 ± 2  15 ± 2
CC1N/C1=C\CN>>CC1N/C1=[C-]\C[NH3+]  289 ± 2  281 ± 2
CC(O)(C=N)OS>>C[C@@]1(O)OS[C@@H]1N  138 ± 2  -10 ± 2
CC(O)(C=N)OS>>C[C@@]1(OS)O[C@@H]1N  153 ± 2  51 ± 2
CC(O)(C=N)OS>>CC(=O)C=N.OS  189 ± 2  51 ± 2
CC(O)(C=N)OS>>C=C(O)C=N.OS  206 ± 2  68 ± 2
CC(O)(C=N)OS>>C.N=CC(=O)OS  362 ± 2  16 ± 2